Easiest reactions found, calculated (electronic energies, gas phase; reactants and products apart; closed-shell steps only; ±2 kJ/mol)

N=C1CC1(O)CO
  C=C(N)C(=O)CO   barrier 107 kJ/mol; ΔE -157 kJ/mol
  N[C@]12C[C@@]1(O)CO2   barrier 233 kJ/mol; ΔE 9 kJ/mol
  C=O.NC1=C(O)C1   barrier 235 kJ/mol; ΔE 152 kJ/mol
  N=C1C=C1CO.O   barrier 286 kJ/mol; ΔE 96 kJ/mol
  CC(O)(C#N)CO   barrier 313 kJ/mol; ΔE -172 kJ/mol

---

BrC1=CCC1.O=CO
  O=CO[C@H]1CC[C@@H]1Br   barrier 149 kJ/mol; ΔE -88 kJ/mol
  O=COC1(Br)CCC1   barrier 150 kJ/mol; ΔE -81 kJ/mol
  OC(O)C1CC=C1Br   barrier 172 kJ/mol; ΔE -12 kJ/mol
  OC(O)C1(Br)C=CC1   barrier 198 kJ/mol; ΔE -15 kJ/mol
  OCOC1CC=C1Br   barrier 237 kJ/mol; ΔE 41 kJ/mol
  OCOC1(Br)C=CC1   barrier 242 kJ/mol; ΔE 36 kJ/mol

---

FC(F)(F)Oc1cccnc1
  Fc1cccnc1.O=C(F)F   barrier 311 kJ/mol; ΔE 39 kJ/mol